Lowest calculated barriers found (gas phase, electronic energies; reactants and products apart; closed-shell steps only; machine-learned potential)

reactant: CCN(C)C(N)=C(C)C
product: C/N=C(\N)C(C)C.C=C
barrier: 47.6 ± 0.6 kcal/mol
reaction energy: 8.1 ± 0.6 kcal/mol

reactant: CCN(C)C(N)=C(C)C
product: CCN(C)C(=N)C(C)C
barrier: 54.0 ± 0.6 kcal/mol
reaction energy: -11.2 ± 0.6 kcal/mol

reactant: C=C/N=C(/C)COC
product: C/C=N/C(C)=C\OC
barrier: 60.8 ± 0.6 kcal/mol
reaction energy: -3.8 ± 0.6 kcal/mol

reactant: C=C/N=C(/C)COC
product: C=C=NC(=C)C.CO
barrier: 78.3 ± 0.6 kcal/mol
reaction energy: 19.6 ± 0.6 kcal/mol

reactant: C=C/N=C(/C)COC
product: CC/C=N\C1(C)CO1
barrier: 83.5 ± 0.6 kcal/mol
reaction energy: -2.0 ± 0.6 kcal/mol

reactant: C=C=CC.CNCC(=O)Cl
product: CC#CCC(O)(Cl)CNC
barrier: 34.1 ± 0.7 kcal/mol
reaction energy: -15.9 ± 0.7 kcal/mol

reactant: C=C=CC.CNCC(=O)Cl
product: C=C[C@H](C)[C@@H](NC)C(=O)Cl
barrier: 35.9 ± 0.8 kcal/mol
reaction energy: -35.4 ± 0.7 kcal/mol

reactant: C=C=CC.CNCC(=O)Cl
product: C=CC(=C)C(O)(Cl)CNC
barrier: 37.7 ± 0.7 kcal/mol
reaction energy: -18.8 ± 0.7 kcal/mol

reactant: C=C=CC.CNCC(=O)Cl
product: C#C[C@H](C)O[C@@H](Cl)CNC
barrier: 48.6 ± 0.7 kcal/mol
reaction energy: 5.1 ± 0.7 kcal/mol

reactant: CBC#CC/C(C)=N\C1CC1
product: CB=C[C@H]1CC(C)=N[C@@H]2C[C@H]12
barrier: 64.8 ± 0.8 kcal/mol
reaction energy: -7.1 ± 0.8 kcal/mol

reactant: CBC#CC/C(C)=N\C1CC1
product: C=C(C)/N=C(/C)CC#CBC
barrier: 73.3 ± 2.2 kcal/mol
reaction energy: -11.5 ± 0.8 kcal/mol

reactant: CBC#CC/C(C)=N\C1CC1
product: C=C(CC#CBC)/N=C/CC
barrier: 83.0 ± 0.8 kcal/mol
reaction energy: -8.5 ± 0.8 kcal/mol

reactant: CBC#CC/C(C)=N\C1CC1
product: CBC1=CC/C(=N/C2CC2)C1
barrier: 84.4 ± 0.8 kcal/mol
reaction energy: -24.4 ± 0.8 kcal/mol